Isomers by computed energy, kcal/mol (gas phase, no zero-point energy; best shapes found; from a machine-learned potential, ±0.8 kcal/mol)

CCC1(CF)OC(=N)C=C1C  0.0
CCC1(CF)ON=CC=C1C  42.4
CCN1C=CC(C)=C(CF)O1  57.4
CC/C(CF)=C(C)/C=C\N=O  71.1